[1,3] hydrogen shift, calculated (gas phase, electronic energies; closed-shell steps only; machine-learned potential, ±0.6 kcal/mol)

barrier, reaction energy in kcal/mol
C=CC(C=C)CC(C=C)C(C)=O | C=C/C(=C/C)CC(C=C)C(C)=O | 84 | -4
NC1CC(S)=C=CCO1 | NC1CC(=S)C=CCO1 | 31 | -31
C=C(S)C#CNCON | CC(=S)C#CNCON | 50 | -10
CC1=NCC(=O)OC1C | CC1=NC=C(O)OC1C | 69 | 17
COC1=C(Cl)C1 | COC1C=C1Cl | 81 | -2
NC/C(CCl)=C(\N)F | N=C(F)C(CN)CCl | 69 | -3
CCC(Br)[N+](=O)[O-] | CC/C(Br)=[N+](/[O-])O | 65 | 14
C[Si](C)(C)C(Br)CCC(N)=O | C[Si](C)(C)C(Br)CCC(=N)O | 49 | 13
COP(=O)(OC)[C@H]1C[C@H](C)CO1 | COP(O)(OC)=C1CC(C)CO1 | 71 | 51
COC(=O)CCC(Br)C(=O)O | COC(=O)CCC(Br)=C(O)O | 77 | 23
CCC(Br)C(=O)OC | CC/C(Br)=C(/O)OC | 76 | 25
CC1=CCC(=N)O1 | Cc1ccc(N)o1 | 74 | -2
C=CNC(=C)C(C)N | C=C/N=C(/C)C(C)N | 65 | 0
C=C(NC)NOCCl | CN/C(C)=N\OCCl | 47 | -15
N[C@H]1CO[C@@H](P(=O)(O)O)C1 | NC1COC(P(=O)([O-])[OH2+])C1 | 51 | 35